Easiest reactions found, calculated (gas phase, no zero-point energy; relative to separate molecules; machine-learned potential, ±0.9 kcal/mol)

Start: NC1CC(O)=N1.S=C=C1NCO1
1. NC1CC(=O)N1SC#CNCO; ΔE = -40.6 kcal/mol; barrier 9.0 kcal/mol